Computed activation energies (gas phase, electronic energies; relative to separate molecules)

# CC(C)(C)C1CN1.O=CO

| product | barrier (kJ/mol) | kind |
|---|---|---|
| CC(C)(C)C1CN1C(O)O | 140 ± 3 | addition |
| CC(C)(C)C(N)CC(=O)O | 285 ± 9 |  |
| CC(C)(CC(O)O)C1CN1 | 356 ± 3 | addition |

# CC1CN1.FB(F)F

| product | barrier (kJ/mol) | kind |
|---|---|---|
| C/C=[NH+]\C[B-](F)(F)F | 152 ± 2 |  |
| C=[NH+]C(C)[B-](F)(F)F | 173 ± 2 |  |
| CC1(B(F)F)CN1.F | 234 ± 2 |  |
| F.FB(F)CC1CN1 | 249 ± 2 |  |